Substituent effects on [R]C=NOC(=O)CC1CO1, computed (gas phase, electronic energies; products apart; lowest routes found; ±3 kJ/mol)

R = vinyl: C=C/C=N/OC(=O)CC1CO1 → C=CC#N.O=C(O)CC1CO1

R,barrier / kJ/mol,reaction energy / kJ/mol
trimethylsilyl,93,-186
H,147,-138
acetyl,150,-116
vinyl,160,-133
difluoromethyl,164,-111
amino,173,-112